Calculated reaction energies (gas phase, no zero-point energy; relative to separate molecules; products apart, ions in contact; closed-shell steps only; from a machine-learned potential)

CC[C@H]1C[C@H:1]([CH2:2]C)[O:3]1>>CCC(C/[CH:1]=[CH:2]/C)[OH:3]
broken C1–O3, C2–H4; formed O3–H4
energy change -8.1 ± 0.3 kcal/mol

CC[C@H]1[CH2:1][C@H](CC)[O:2]1>>CC[C@H]1[CH-:1][C@H](CC)[OH+:2]1
broken C1–H3; formed O2–H3
energy change 87.6 ± 0.3 kcal/mol

Cn1oo[cH:2][cH:1]o1.SCC[C:4]#C[OH:3]>>CN1OO[CH:2]([C:4](=C=[O:3])CCS)[CH2:1]O1
broken O3–H5; formed C1–H5, C2–C4
energy change -54.8 ± 0.9 kcal/mol

ClC1CC[NH:3][N:2]1[CH3:1]>>ClC(CC[NH2:3])[N:2]=[CH2:1]
broken C1–H4, N2–N3; formed N3–H4
energy change -6.8 ± 0.5 kcal/mol

CN1NC[CH2:1][CH:2]1[Cl:3]>>CN1NC[CH:1]([Cl:3])[CH2:2]1
broken C1–H4, C2–Cl3; formed C1–Cl3, C2–H4
energy change 6.2 ± 0.5 kcal/mol

CN1[NH:1]C[CH2:2][CH:3]1[Cl:4]>>CN1[NH2+:1]C[CH:2]=[CH:3]1.[Cl-:4]
broken C2–H5, C3–Cl4; formed N1–H5
energy change 47.1 ± 0.5 kcal/mol

C1C[CH:3]([Cl:4])[N:2]([CH3:1])N1>>C1C[CH:3]=[N:2]N1.[CH3:1][Cl:4]
broken C1–N2, C3–Cl4; formed C1–Cl4
energy change 11.9 ± 0.5 kcal/mol

CN1C(Cl)[CH2:3][CH2:2][NH:1]1>>CN(C(Cl)[CH3:3])[N:1]=[CH2:2]
broken N1–H4, C2–C3; formed C3–H4
energy change 8.1 ± 0.5 kcal/mol